Calculated reactions, lowest barriers found (gas phase, electronic energies; products apart)

{
 "reactant": "CNC(C)(Cl)C1=NC1",
 "reactions_kj_mol": [
  {
   "product": "C/N=C(\\C)C1=NC1.Cl",
   "barrier": 81,
   "reaction_energy": 58,
   "error": 2,
   "type": "loss of hydrogen chloride"
  },
  {
   "product": "C/N=C(/C)C1=NC1.Cl",
   "barrier": 92,
   "reaction_energy": 63,
   "error": 2,
   "type": "loss of hydrogen chloride"
  },
  {
   "product": "CNC(C)(Cl)CC#N",
   "barrier": 214,
   "reaction_energy": -175,
   "error": 9
  },
  {
   "product": "C/N=C(/C)Cl.[C]1CN1",
   "barrier": 258,
   "reaction_energy": 208,
   "error": 2
  },
  {
   "product": "C/[NH+]=C(C)\\C([NH-])=C/Cl",
   "barrier": 261,
   "reaction_energy": 57,
   "error": 2
  }
 ]
}